[1,3] hydrogen shift: 6 computed examples (gas phase, electronic energies; closed-shell steps only)

(barrier; kcal/mol)
C=C(F)/C(=N\C)NCC>>C=C(F)/C(=N\CC)NC  44.9 ± 0.6
NCC(N)(NBO)PO>>NCC([NH3+])(/N=[BH-]/O)PO  48.6 ± 0.6
C/C(O)=C/S(C)(=O)=O>>CC(=O)CS(C)(=O)=O  51.8 ± 0.6
O=C(O)C/C(O)=C\CCl>>O=C(O)CC(=O)CCCl  58.1 ± 0.6
O/C(=C\CCl)CF>>O=C(CF)CCCl  62.1 ± 0.5
C/C(O)=C/C1CO1>>CC(=O)CC1CO1  62.8 ± 0.3